Calculated reaction energies (electronic energies, gas phase; products apart, ions in contact; closed-shell steps only)

Reactant: C=CN(CC)C(C)(C=N)NC
Product: C/C=N/C(C)(C=N)NC.C=C
Reaction energy: 63 ± 3 kJ/mol

Reactant: C=CN(CC)C(C)(C=N)NC
Product: C=CN(CC)C1(C)CNCN1
Reaction energy: -38 ± 3 kJ/mol

Reactant: C=CN(CC)C(C)(C=N)NC
Product: C.C=CN(CC)/C(C=N)=N/C
Reaction energy: 34 ± 3 kJ/mol

Reactant: CCNC(C)(OC)SN
Product: CC/N=C(/C)SN.CO
Reaction energy: 40 ± 3 kJ/mol

Reactant: CCNC(C)(OC)SN
Product: C=C(NCC)SN.CO
Reaction energy: 65 ± 3 kJ/mol

Reactant: CCNC(C)(OC)SN
Product: CC/[NH+]=C(\C)OC.N[S-]
Reaction energy: 221 ± 9 kJ/mol

Reactant: CCNC(C)(OC)SN
Product: CCNC(C)=O.C[NH2+][S-]
Reaction energy: 9 ± 3 kJ/mol

Reactant: CCNC(C)(OC)SN
Product: C=C.COC(C)(N)SN
Reaction energy: 76 ± 3 kJ/mol

Reactant: CCNC(C)(OC)SN
Product: C=C(OC)SN.CCN
Reaction energy: 89 ± 3 kJ/mol

Reactant: CCNC(C)(OC)SN
Product: C.CC/N=C(\OC)SN
Reaction energy: 33 ± 3 kJ/mol

Reactant: C1=CCC2N=C2N=1
Product: C#CN=C=NC=C
Reaction energy: -157 ± 2 kJ/mol

Reactant: C1=CCC2N=C2N=1
Product: [C]1C=CC2NC2=N1
Reaction energy: 14 ± 2 kJ/mol

Reactant: C=C([C@H](C)CC)[C@]1(O)C[C@@H]1C
Product: CC[C@@H](C)C1=C(O)[C@@H](C)CC1
Reaction energy: -116 ± 2 kJ/mol

Reactant: C=C([C@H](C)CC)[C@]1(O)C[C@@H]1C
Product: C=C(C(=O)CCC)C(C)CC
Reaction energy: -95 ± 2 kJ/mol

Reactant: C=C([C@H](C)CC)[C@]1(O)C[C@@H]1C
Product: C=C(C1=C[C@@H]1C)[C@H](C)CC.O
Reaction energy: 134 ± 2 kJ/mol

Reactant: C=C([C@H](C)CC)[C@]1(O)C[C@@H]1C
Product: C=C.C=C(CC)[C@]1(O)C[C@@H]1C
Reaction energy: 104 ± 2 kJ/mol

Reactant: CC#CC(=O)C(C)=S
Product: C=C1SC1(O)C#CC
Reaction energy: 87 ± 2 kJ/mol

Reactant: CC#CC(=O)C(C)=S
Product: C=C=C=C(O)C(C)=S
Reaction energy: 37 ± 2 kJ/mol

Reactant: C/C=C(\CC)N=C=NC
Product: CC=C=CC.CNC#N
Reaction energy: 122 ± 3 kJ/mol

Reactant: C/C=C(\CC)N=C=NC
Product: C/N=C\N=C1[C@H](C)[C@H]1C
Reaction energy: 100 ± 3 kJ/mol

Reactant: C/C=C(\CC)N=C=NC
Product: C=N/C=N/C(=C/C)CC
Reaction energy: 26 ± 3 kJ/mol

Reactant: C/C=C(\CC)N=C=NC
Product: CC=C=CC.CN=C=N
Reaction energy: 137 ± 3 kJ/mol